Isomers, calculated energies in kcal/mol (gas phase, no zero-point energy; best shapes found; ±0.6 kcal/mol)

CC1=NC(=O)NC1=O  0.0
C=C1N=C(O)N=C1O  20.9
C=C1N=C([O-])[NH+]=C1O  32.5

---

FC(F)C/C=C1/COCO1  0.0
C#CCOCOCC(F)F  41.0
C#CCOCOC(F)CF  41.2